Lowest calculated barriers found (gas phase, electronic energies; relative to separate molecules; products apart, ions in contact)

reaction, barrier, reaction energy (eV)
BC1(C)ON2ON=C21>>BC1(C)ON=C1N=O,0.15 ± 0.02,-2.24 ± 0.09
C=C1OC(CC)=NC1(C)O>>C=C(OC(=N)CC)C(C)=O,2.15 ± 0.03,0.37 ± 0.03
C=C1OC(CC)=NC1(C)O>>CCC1=N[C@@]2(C)O[C@@]2(C)O1,2.53 ± 0.03,0.21 ± 0.03
C=C1OC(CC)=NC1(C)O>>C=CO/C(CC)=N\C(C)=O,3.12 ± 0.03,0.45 ± 0.03
C=C1OC(CC)=NC1(C)O>>C=C(C)/C(O)=N\C(=O)CC,3.53 ± 0.03,-0.16 ± 0.03
C=C1CCC(=O)C1OC>>C=O.CC1=CC(=O)CC1,1.91 ± 0.02,-0.08 ± 0.02
C=C1CCC(=O)C1OC>>C=C1C=C(O)CC1.C=O,2.42 ± 0.02,0.56 ± 0.02
C=C1CCC(=O)C1OC>>C=C1CCC(O)=C1OC,2.90 ± 0.02,0.06 ± 0.02
C=C1CCC(=O)C1OC>>C=C1COC(=C)C1OC,3.03 ± 0.09,0.84 ± 0.02
C=C1CCC(=O)C1OC>>C=C(CC)C(=C=O)OC,3.08 ± 0.02,1.01 ± 0.02
C=C1CCC(=O)C1OC>>C=C1CC=C(O)C1OC,3.35 ± 0.02,0.40 ± 0.02
C=C1CCC(=O)C1OC>>CO/C=C(\C)CC=C=O,3.53 ± 0.09,0.74 ± 0.02
C=C1CCC(=O)C1OC>>CO[C@@H]1C(=O)[C@@H]2C[C@]12C,3.61 ± 0.09,0.91 ± 0.02
C/C=N/C1=NC(Cl)=CC1>>C/C=N/C1C=CC(Cl)=N1,1.26 ± 0.03,0.16 ± 0.03
C/C=N/C1=NC(Cl)=CC1>>C/C=N/C1=CCC(Cl)=N1,1.38 ± 0.03,-0.05 ± 0.03
C/C=N/C1=NC(Cl)=CC1>>C=CNC1=NC(Cl)=CC1,2.98 ± 0.03,-0.03 ± 0.03
C=C(N=C(C)C)/C(O)=C/C>>C=C(C)/N=C(C)/C(O)=C/C,1.56 ± 0.03,-0.22 ± 0.03
C=C(N=C(C)C)/C(O)=C/C>>CC(C)=[NH+]C1=C([O-])C(C)C1,2.51 ± 0.03,0.68 ± 0.03
C=C(N=C(C)C)/C(O)=C/C>>C=C(C)/N=C(C)\C(O)=C\C,2.52 ± 0.03,0.04 ± 0.03
C=C(N=C(C)C)/C(O)=C/C>>C=C(N=C(C)C)C(=O)CC,2.80 ± 0.03,-0.37 ± 0.03
C=C1[C@@](C)(F)NO[C@]1(C)O>>C=C1C(C)=NOC1(C)O.F,1.72 ± 0.03,-0.07 ± 0.03
C=C1[C@@](C)(F)NO[C@]1(C)O>>C=C(C(C)=O)C(C)(F)NO,1.92 ± 0.03,0.20 ± 0.03
C=C1[C@@](C)(F)NO[C@]1(C)O>>C[C@]12ON[C@](C)(F)[C@@]1(C)O2,2.94 ± 0.03,0.21 ± 0.03
CSC(=O)CC(O)=S>>C=C(O)SC.O=C=S,1.21 ± 0.02,0.42 ± 0.02
CSC(=O)CC(O)=S>>CSC(=O)CC(=O)S,1.33 ± 0.02,-0.11 ± 0.02
CSC(=O)CC(O)=S>>CSC(=O)/C=C(/O)S,2.48 ± 0.02,0.29 ± 0.02
CC=C(Cl)Cl.C[C@@H]1B[C@H]1O>>CC(BCC=C(Cl)Cl)CO,0.40 ± 0.03,-2.11 ± 0.03
CC(C)(N)NC#CN>>CC(C)=N.N=C=CN,1.63 ± 0.03,0.31 ± 0.02
CC(C)(N)NC#CN>>C=C(C)N.N=C=CN,2.09 ± 0.02,0.48 ± 0.02
CC(C)(N)NC#CN>>CC(C)([NH3+])N=C=[C-]N,2.13 ± 0.02,1.92 ± 0.02
CC(C)(N)NC#CN>>CC(C)=N.NC#CN,2.54 ± 0.03,0.71 ± 0.02
CC(C)(N)NC#CN>>CC(C)(N)N[C]C=N,3.05 ± 0.03,0.48 ± 0.02
CC(C)(N)NC#CN>>CC(C)(N)/N=C\[C]N,3.08 ± 0.03,0.54 ± 0.02
B/C=C/CC(F)CC>>CC[C@@H](F)C[C@H]1BC1,2.18 ± 0.02,0.68 ± 0.02
B/C=C/CC(F)CC>>B/C=C/C/C=C/C.F,2.70 ± 0.02,0.64 ± 0.02
B/C=C/CC(F)CC>>BC[C@@H]1CC[C@H](F)C1,3.25 ± 0.03,-0.38 ± 0.02
C=COC(=S)Cl.O=c1nc(F)on1Cl>>C=CO/C(Cl)=[S+]\Cl.[O-]c1noc(F)n1,1.79 ± 0.10,1.19 ± 0.10
C=COC(=S)Cl.O=c1nc(F)on1Cl>>F[C@@]12C[C@@H](OC(=S)Cl)OC(=N1)N(Cl)O2,2.15 ± 0.04,1.74 ± 0.04
C=COC(=S)Cl.O=c1nc(F)on1Cl>>F[C@@]12C[C@H](OC(=S)Cl)OC(=N1)N(Cl)O2,2.28 ± 0.05,1.77 ± 0.04
C=COC(=S)Cl.O=c1nc(F)on1Cl>>C=CO[C@@]1(Cl)OC2=N[C@](F)(ON2Cl)S1,2.38 ± 0.05,2.29 ± 0.04
C=COC(=S)Cl.O=c1nc(F)on1Cl>>F[C@@]12N=C(OC[C@@H]1OC(=S)Cl)N(Cl)O2,2.93 ± 0.04,2.05 ± 0.04
C=CC1=CN1.CNC(C)(O)O>>C/C=C1\N[C@@H]1O[C@](C)(O)NC,1.54 ± 0.03,-1.87 ± 0.03